Loss of hydrogen sulfide: 12 computed examples (gas phase, no zero-point energy; products apart; closed-shell steps only; machine-learned potential, ±0.6 kcal/mol)

(barrier, reaction energy; kcal/mol)
- C[C@H](S)[C@H](C#N)[C@H](S)CS → C=C(S)[C@@H](C#N)[C@H](C)S.S: 73.0, +20.4
- CCC[C@](C)(S)[C@@H](C)Cl → CCC/C(C)=C(/C)Cl.S: 69.2, +19.5
- CCC(C)(O)CS → CCCC(C)=O.S: 75.7, +8.5
- CNC1(S)CNS1 → C/N=C1/CNS1.S: 36.4, +9.1
- CC(O)(S)C/C(P)=C(/F)Br → CC(=O)C/C(P)=C(/F)Br.S: 47.1, +9.3
- CC(C)C(O)(O)CS → CC(C)CC(=O)O.S: 78.4, -3.0
- COC#CCCS → C=CC#COC.S: 73.0, +19.2
- OC(O)(S)Cc1ccco1 → O=C(O)Cc1ccco1.S: 36.5, -3.9
- C[C@H]1N[C@H](S)[C@@H](N=O)O[C@@H]1Cl → C[C@H]1N=C[C@@H](N=O)O[C@@H]1Cl.S: 49.6, +15.6
- CC#CCC(N)S → CC#C/C=C/N.S: 49.1, +14.2
- C[C@H](S)[C@H](C#N)[C@H](S)CS → C[C@H](S)[C@H](C#N)/C=C\S.S: 73.6, +18.6
- O/C(S)=C(\F)Cl → O=C=C(F)Cl.S: 54.0, +29.0